Computed activation energies (electronic energies, gas phase; closed-shell steps only; machine-learned potential)

reactant: C/C(C#N)=[N:1]\[OH:2]
product: C/C(C#N)=[NH+:1]\[O-:2]
bonds: broken O2-H3; formed N1-H3
barrier: 56.7 ± 0.4 kcal/mol

reactant: N#C/C(=N/[OH:2])[CH3:1]
product: N#CC(N=[O:2])=[CH2:1].[H:3][H:4]
bonds: broken C1-H3, O2-H4; formed H3-H4
barrier: 80.5 ± 0.4 kcal/mol

reactant: C/[C:1](C#N)=N\[OH:2]
product: C[CH:1](C#N)N=[O:2]
bonds: broken O2-H3; formed C1-H3
barrier: 81.2 ± 0.4 kcal/mol

reactant: N#C/[C:1](=N/[OH:3])[CH3:2]
product: N#C[C:1]#[N+][O-:3].[CH4:2]
bonds: broken C1-C2, O3-H4; formed C2-H4
barrier: 81.9 ± 0.4 kcal/mol

reactant: C/[C:1](=[N:2]\O)[C:3]#N
product: C[C:1][N:2](O)[C:3]#N
bonds: broken C1-C3; formed N2-C3
barrier: 87.9 ± 0.4 kcal/mol

reactant: C/[C:1](=[N:2]\[OH:3])[C:4]#N
product: C/[C:1](=[N:2]\[C:4]#N)[OH:3]
bonds: broken C1-C4, N2-O3; formed C1-O3, N2-C4
barrier: 96.2 ± 0.6 kcal/mol

reactant: Cc1ccc(C/[CH:1]=[N:2]/[OH:3])cc1
product: Cc1ccc(C[C:1]#[N:2])cc1.[OH2:3]
bonds: broken C1-H4, N2-O3; formed O3-H4
barrier: 61.5 ± 0.8 kcal/mol

reactant: Cc1cc[c:2]([CH2:1]/C=N/O)[cH:3]c1
product: CC1=C[C@H:3]2[C@H:1](/C=N/O)[C@H:2]2C=C1
bonds: broken C1-H4; formed C1-C3, C2-H4
barrier: 74.5 ± 2.1 kcal/mol

reactant: Cc1ccc(C/[CH:1]=N/[OH:2])cc1
product: Cc1ccc(C[CH2:1]N=[O:2])cc1
bonds: broken O2-H3; formed C1-H3
barrier: 76.8 ± 0.8 kcal/mol

reactant: Cc1cc[c:3](C/[CH:1]=N/[OH:2])[cH:4]c1
product: CC1=C[CH2:4][C@@:3]2(C=C1)C[C@H:1]2N=[O:2]
bonds: broken O2-H5; formed C1-C3, C4-H5
barrier: 79.4 ± 0.8 kcal/mol

reactant: C/C(c1ccc(C)cc1)=[N:1]\[OH:2]
product: C/C(c1ccc(C)cc1)=[NH+:1]\[O-:2]
bonds: broken O2-H3; formed N1-H3
barrier: 54.5 ± 0.8 kcal/mol

reactant: CC(C)[C:2](C)(C#[C:1]C)/[N:3]=[CH:4]/C
product: CC(C)[C:2](C)=C=[CH:1]C.C[C:4]#[N:3]
bonds: broken C2-N3, C4-H5; formed C1-H5
barrier: 44.1 ± 0.8 kcal/mol

reactant: CC(C)C(C)([C:2]#[C:1]C)/[N:3]=C/[CH3:4]
product: CC(C)C1(C)/[C:2](=[CH:1]\C)[N:3]1C=[CH2:4]
bonds: broken C4-H5; formed C1-H5, C2-N3
barrier: 59.7 ± 0.8 kcal/mol

reactant: O=[C:2]([CH2:1]/C(COc1ccccc1)=N/O)[OH:3]
product: O/N=C(\COc1ccccc1)[CH3:1].O=[C:2]=[O:3]
bonds: broken C1-C2, O3-H4; formed C1-H4
barrier: 75.4 ± 1.1 kcal/mol

reactant: O=C(O)C/C(=N/O)[CH2:1][O:2][c:3]1ccccc1
product: O=C(O)C/C(=N/O)[CH:1]=[O:2].c1cc[cH:3]cc1
bonds: broken C1-H4, O2-C3; formed C3-H4
barrier: 105.8 ± 1.1 kcal/mol

reactant: OC[CH:2](C(NO)=[CH2:1])[CH2:3][NH2:4]
product: OC/[CH:2]=C(/NO)[CH3:1].[CH2:3]=[NH:4]
bonds: broken C2-C3, N4-H5; formed C1-H5
barrier: 52.4 ± 0.6 kcal/mol

reactant: NCC(CO)C(=[CH2:1])[NH:2]O
product: NCC(CO)/C([CH3:1])=[N:2]\O
bonds: broken N2-H3; formed C1-H3
barrier: 58.2 ± 0.6 kcal/mol

reactant: C=C(NO)[CH:1](CN)[CH2:2][OH:3]
product: C=C(NO)[C:1](CN)=[CH2:2].[OH2:3]
bonds: broken C1-H4, C2-O3; formed O3-H4
barrier: 73.6 ± 0.6 kcal/mol

reactant: NCC(C[OH:3])[C:2](NO)=[CH2:1]
product: NC[C@@H]1C[O:3][CH2:1][C@@H:2]1NO
bonds: broken O3-H4; formed C1-O3, C2-H4
barrier: 86.3 ± 0.6 kcal/mol

reactant: C=C(NO)[CH:1](CN)[CH2:2][OH:3]
product: C=C(NO)[CH2:1]CN.[CH2:2]=[O:3]
bonds: broken C1-C2, O3-H4; formed C1-H4
barrier: 96.9 ± 0.6 kcal/mol